Calculated reactions (gas phase, no zero-point energy; relative to separate molecules; from a machine-learned potential, ±0.5 kcal/mol)

product, barrier (kcal/mol)

From C#N.O/C=C/CCl
N=CC(C=O)CCl	23.5  (addition)
C=CC(O)/N=C\Cl	38.0
N=CC(O)/C=C\Cl	40.1  (addition)
N=CC(O)/C=C/Cl	41.2  (addition)
C=NC(C=O)CCl	41.7  (addition)
N=CO/C=C/CCl	54.7  (addition)